Calculated reactions, lowest barriers found (gas phase, electronic energies; products apart; ±0.6 kcal/mol)

# CC#CC(CO)NC

| product | barrier (kcal/mol) | reaction energy (kcal/mol) | kind |
|---|---|---|---|
| C=O.CC=C=CNC | 52.7 | 22.1 | loss of formaldehyde |
| CC#CC([CH-]O)[NH2+]C | 73.5 | 69.1 | [1,3] hydrogen shift |
| C#CC.C/N=C/CO | 77.2 | 19.2 |  |
| CNC1C/C1=C(/C)O | 78.1 | 2.5 |  |
| C#CC.C/N=C\CO | 81.2 | 26.7 |  |
| C/C=C1/OCC1NC | 83.0 | -2.0 |  |
| C=O.CC#CCNC | 93.1 | 23.5 | loss of formaldehyde |